Substituent effects on [R]CC(=N)OCN(C)C, computed (gas phase, electronic energies; products apart; closed-shell steps only; lowest routes found; from a machine-learned potential, ±3 kJ/mol)

R = isopropyl: CC(C)CC(=N)OCN(C)C → CC(C)C.CN(C)COC#N

R,barrier / kJ/mol,reaction energy / kJ/mol
difluoromethyl,451,93
isopropyl,453,100
propynyl,437,97
dimethylphosphino,441,95
silyl,436,93